Computed reactions and their energies (gas phase, electronic energies; reactants and products apart; closed-shell steps only)

reactant: C[C@]1(P)C(=N)C[C@@]1(O)Cl
product: CC1(P)C(=N)CC1=O.Cl
reaction energy: 8.3 ± 0.6 kcal/mol

reactant: C[C@]1(P)C(=N)C[C@@]1(O)Cl
product: C=C(N)C(C)(P)C(=O)Cl
reaction energy: -14.1 ± 0.6 kcal/mol

reactant: C[C@]1(P)C(=N)C[C@@]1(O)Cl
product: C[C@]1(P)N[C]C[C@@]1(O)Cl
reaction energy: 20.9 ± 0.6 kcal/mol

reactant: C[C@]1(P)C(=N)C[C@@]1(O)Cl
product: CC(P)C(=N)CC(=O)Cl
reaction energy: -17.7 ± 0.6 kcal/mol

reactant: C[C@]1(P)C(=N)C[C@@]1(O)Cl
product: CC(=N)C(C)(P)C(=O)Cl
reaction energy: -18.9 ± 0.6 kcal/mol

reactant: C[C@]1(P)C(=N)C[C@@]1(O)Cl
product: C[C@@](O)(Cl)[C@@](C)(P)C#N
reaction energy: -18.0 ± 0.6 kcal/mol


reactant: C=C(O)C1(O)CCCC1
product: CC(=O)C1(O)CCCC1
reaction energy: -13.0 ± 0.4 kcal/mol

reactant: C=C(O)C1(O)CCCC1
product: CC1(O)CCCCC1=O
reaction energy: -18.2 ± 0.4 kcal/mol

reactant: C=C(O)C1(O)CCCC1
product: C=C(O)C1=CCCC1.O
reaction energy: 10.5 ± 0.4 kcal/mol

reactant: C=C(O)C1(O)CCCC1
product: OCC(O)=C1CCCC1
reaction energy: 2.8 ± 0.4 kcal/mol

reactant: C=C(O)C1(O)CCCC1
product: C=C(O)C(=O)CCCC
reaction energy: -1.7 ± 0.4 kcal/mol

reactant: C=C(O)C1(O)CCCC1
product: C=CO.O=C1CCCC1
reaction energy: 12.9 ± 0.4 kcal/mol


reactant: C/C(=[NH+]/c1ccco1)O[B-](F)(F)F
product: C/C(=N/c1ccc[oH+]1)O[B-](F)(F)F
reaction energy: 57.3 ± 0.9 kcal/mol

reactant: C/C(=[NH+]/c1ccco1)O[B-](F)(F)F
product: CC(/N=C1\C=CC=[O+]1)O[B-](F)(F)F
reaction energy: 57.2 ± 0.9 kcal/mol

reactant: C/C(=[NH+]/c1ccco1)O[B-](F)(F)F
product: C/C(=N/C1=[O+]C=CC1)O[B-](F)(F)F
reaction energy: 13.8 ± 0.9 kcal/mol


reactant: CP(N)C1C=CNCO1
product: C=O.CP(N)/C=C\C=N
reaction energy: 26.4 ± 0.7 kcal/mol

reactant: CP(N)C1C=CNCO1
product: CP1N[C@H]2C[C@@H]1OCN2
reaction energy: -7.7 ± 0.6 kcal/mol

reactant: CP(N)C1C=CNCO1
product: C=N/C=C\C(O)P(C)N
reaction energy: 7.8 ± 0.6 kcal/mol


reactant: C=C1CC=CCN1
product: C=CC1CC(=N)C1
reaction energy: 15.1 ± 0.5 kcal/mol

reactant: C=C1CC=CCN1
product: CC1=NCC=CC1
reaction energy: -8.1 ± 0.5 kcal/mol

reactant: C=C1CC=CCN1
product: C=C1[CH-]C=CC[NH2+]1
reaction energy: 41.6 ± 0.5 kcal/mol

reactant: C=C1CC=CCN1
product: CC1=CC=CCN1
reaction energy: -6.3 ± 0.5 kcal/mol


reactant: S=C/C=C1/CN1
product: S/C=C\C1=NC1
reaction energy: -3.8 ± 0.4 kcal/mol

reactant: S=C/C=C1/CN1
product: C=C1C=CSN1
reaction energy: -27.6 ± 0.4 kcal/mol

reactant: S=C/C=C1/CN1
product: S=C=CC1=NC1.[H][H]
reaction energy: 34.3 ± 0.4 kcal/mol


reactant: CN[C@H](C)O[C@H](N)CN
product: CNC(C)O.N=CCN
reaction energy: 16.1 ± 0.6 kcal/mol

reactant: CN[C@H](C)O[C@H](N)CN
product: CNC(C)O/C=C/N.N
reaction energy: 20.4 ± 0.6 kcal/mol


reactant: CC1=C(F)OCSC1
product: C=[S+]C/C(C)=C(\[O-])F
reaction energy: 24.5 ± 0.6 kcal/mol

reactant: CC1=C(F)OCSC1
product: C=C(C)C(=O)F.C=S
reaction energy: 12.2 ± 0.6 kcal/mol


reactant: BC=C=O.CC#CC
product: C/C=C(\C)BC=C=O
reaction energy: -44.5 ± 0.6 kcal/mol

reactant: BC=C=O.CC#CC
product: BC1C(=O)C(C)=C1C
reaction energy: -20.0 ± 0.6 kcal/mol

reactant: BC=C=O.CC#CC
product: B/C=C(\O)C(C)=C=C
reaction energy: -6.4 ± 0.6 kcal/mol

reactant: BC=C=O.CC#CC
product: BCC(=O)C(C)=C=C
reaction energy: -14.6 ± 0.6 kcal/mol

reactant: BC=C=O.CC#CC
product: BC#CO/C(C)=C/C
reaction energy: 9.1 ± 0.6 kcal/mol


reactant: NC(O)/C(Br)=C/P
product: N.O=C/C(Br)=C/P
reaction energy: 9.1 ± 0.5 kcal/mol

reactant: NC(O)/C(Br)=C/P
product: N=C/C(Br)=C/P.O
reaction energy: 10.3 ± 0.5 kcal/mol

reactant: NC(O)/C(Br)=C/P
product: N.O/C=C(\Br)C=P
reaction energy: 10.9 ± 0.5 kcal/mol

reactant: NC(O)/C(Br)=C/P
product: NC=O.P/C=C\Br
reaction energy: 2.3 ± 0.5 kcal/mol

reactant: NC(O)/C(Br)=C/P
product: N/C=C(/Br)C=P.O
reaction energy: 9.8 ± 0.5 kcal/mol

reactant: NC(O)/C(Br)=C/P
product: NC(O)/C=C(/P)Br
reaction energy: 2.1 ± 0.5 kcal/mol


reactant: C/C(=C/N)N=C=N
product: C/C(C=N)=N/C=N
reaction energy: 6.9 ± 0.5 kcal/mol

reactant: C/C(=C/N)N=C=N
product: C=C=CN.N#CN
reaction energy: 36.3 ± 0.5 kcal/mol

reactant: C/C(=C/N)N=C=N
product: CC1=NC(=N)NC1
reaction energy: -19.1 ± 0.5 kcal/mol


reactant: CC1=C(CCl)S1.FC1CONS1
product: C[C@]1(/[S+]=C/CO[NH-])S[C@]1(F)CCl
reaction energy: 7.2 ± 2.2 kcal/mol